Calculated reaction energies (gas phase, electronic energies; products apart; closed-shell steps only; ±0.7 kcal/mol)

product, reaction energy (kcal/mol)

Reactions of C#C[C@@H](N)C(C)(C)[C@@H](F)S
C#CC(N)C(C)(C)C=S.F	11.7  (loss of hydrogen fluoride)
CC1(C)[C@@H]2[NH2+][C-]2CS[C@@H]1F	25.8
C#CC(N)C(C)C.FC=S	21.0

---

Reactions of NC/N=C1/OC[C@@H]2C[C@@H]2N1N
N.N/C=N\C1=N[C@H]2C[C@H]2CO1	-33.1  (loss of ammonia)

---

Reactions of CCOC(C)(CO)C(C)=N
C=C(N)C(C)(CO)OCC	5.2  ([1,3] hydrogen shift)
C=C.CC(=N)C(C)(O)CO	16.6  (loss of ethylene)
CC(=N)/C(C)=C\O.CCO	4.8  (loss of ethanol)
CC#N.CC[OH+][C-](C)CO	86.7
C=O.CCOC(C)C(C)=N	21.6  (loss of formaldehyde)
C.CCOC(C)(C#N)CO	8.7  (loss of methane)

---

Reactions of C=C1NOC1(Cl)COC
C=C=N.COCC(=O)Cl	-33.6  (retro-[2+2] cycloaddition)
C=C1NO/C1=C\OC.Cl	17.4  (loss of hydrogen chloride)
C#CN.COCC(=O)Cl	-19.5